Calculated reactions, lowest barriers found (electronic energies, gas phase; products apart; machine-learned potential, ±0.03 eV)

# CC(C)(O)C1(Br)CCC=C1F

| product | reaction energy (eV) | barrier (eV) |
|---|---|---|
| Br.CC(C)(O)C1=C(F)C=CC1 | 0.77 | 1.36 |
| Br.CC(C)(O)C1=CCC=C1F | 0.72 | 1.76 |
| C=C(C)C1(Br)CCC=C1F.O | 0.70 | 3.03 |
| CC1(C)O[C@@]2(F)CCC[C@@]12Br | -0.19 | 3.08 |
| CC(C)=O.FC1=CCCC1Br | 0.51 | 3.80 |